Lowest calculated barriers found (gas phase, no zero-point energy; relative to separate molecules; from a machine-learned potential)

Reactions of C/C(Br)=C(/N)F.N#CC(N)=S
→ C[C@](Br)(C(=N)F)[C@](N)(S)C#N: activation energy 79 ± 3 kJ/mol; ΔE -44 ± 3 kJ/mol  (addition)
→ C[C@](Br)(C(=N)F)[C@@](N)(S)C#N: activation energy 88 ± 3 kJ/mol; ΔE -53 ± 3 kJ/mol  (addition)
→ CC(Br)(C(=N)F)C(=N)C(N)=S: activation energy 116 ± 3 kJ/mol; ΔE -85 ± 3 kJ/mol  (addition)
→ C=C(Br)[C@](N)(F)[C@](N)(S)C#N: activation energy 144 ± 3 kJ/mol; ΔE -21 ± 3 kJ/mol  (addition)
→ C=C(Br)C(N)(F)/N=C/C(N)=S: activation energy 149 ± 3 kJ/mol; ΔE -52 ± 3 kJ/mol  (addition)
→ CC(Br)(/N=C/C(N)=S)C(=N)F: activation energy 158 ± 3 kJ/mol; ΔE -83 ± 3 kJ/mol  (addition)
→ C[C@](Br)(SC(=N)C#N)[C@@H](N)F: activation energy 199 ± 9 kJ/mol; ΔE -37 ± 3 kJ/mol  (addition)